Easiest reactions found, calculated (gas phase, electronic energies; products apart; from a machine-learned potential, ±0.5 kcal/mol)

reactant: C/C(CS)=C(\F)S
product: C=C(C)C(F)=S.S
reaction energy: 9 kcal/mol
barrier: 30 kcal/mol

reactant: C/C(CS)=C(\F)S
product: CC(=C=S)CS.F
reaction energy: 13 kcal/mol
barrier: 49 kcal/mol

reactant: C/C(CS)=C(\F)S
product: C=C(C)C(F)(S)S
reaction energy: 2 kcal/mol
barrier: 51 kcal/mol

reactant: C/C(CS)=C(\F)S
product: CC(CS)C(F)=S
reaction energy: -7 kcal/mol
barrier: 52 kcal/mol

reactant: C/C(CS)=C(\F)S
product: C/C(=C/S)C(F)=S.[H][H]
reaction energy: 23 kcal/mol
barrier: 55 kcal/mol

reactant: C/C(CS)=C(\F)S
product: C[C@@]1([C@@H](F)S)CS1
reaction energy: -3 kcal/mol
barrier: 57 kcal/mol